Calculated barriers (gas phase, no zero-point energy; from a machine-learned potential, ±0.5 kcal/mol)

{"reactant": "C#CC(BC=O)=C=C", "reactions_kcal_mol": [{"product": "C=C=C=C=CC1BO1", "barrier": 28.6}, {"product": "C=C1[BH-]=C[O+]=CC#C1", "barrier": 42.5}, {"product": "C#CC(=C=C)B1CO1", "barrier": 46.4}]}
{"reactant": "COC(=C=O)OC(C)=O", "reactions_kcal_mol": [{"product": "C=C=O.COC(=O)C=O", "barrier": 50.6, "type": "loss of ketene"}, {"product": "C=C1OC(=O)C(OC)O1", "barrier": 56.3}, {"product": "C=C=O.COC(O)=C=O", "barrier": 68.8, "type": "loss of ketene"}, {"product": "C=O.CC(=O)OC#CO", "barrier": 70.2, "type": "loss of formaldehyde"}]}